[1,4] hydrogen shift: 10 computed examples (electronic energies, gas phase; closed-shell steps only)

(barrier, reaction energy; eV)
B/C(NC)=C(/N)F>>[BH2-]=C([NH2+]C)C(=N)F  0.59 ± 0.02  0.19 ± 0.02
C=C=C(NO)OO>>C=C/C(=[NH+]\[O-])OO  0.82 ± 0.02  -0.82 ± 0.02
CC=C=CN(S)NS>>C/C=C/[CH-]/[N+](S)=N/S  1.40 ± 0.03  -0.11 ± 0.03
CCC(=C=O)N(C)OC>>C=[N+](OC)/C(=C/[O-])CC  1.54 ± 0.03  0.54 ± 0.03
CC(C)(O)/C(F)=C/N(O)S>>CC(C)(O)C(F)/C=[N+](/O)[S-]  1.56 ± 0.03  -0.49 ± 0.03
C/C=N/SC(C)C(O)=S>>C/C=N/[SH+]C(C)C(=O)[S-]  1.75 ± 0.03  1.45 ± 0.03
CC#CN(S)OC>>CC=C=[N+]([S-])OC  1.80 ± 0.02  0.00 ± 0.02
N=C([O-])CCN>>N[CH-]CC(N)=O  1.80 ± 0.02  1.78 ± 0.02
NC1=COC(O)/C1=C/O>>[NH2+]=C1COC([O-])/C1=C/O  2.43 ± 0.03  1.80 ± 0.03
BrC(Oc1ccccc1)c1ccccc1>>Br[C-](/[O+]=C1/C=CC=CC1)c1ccccc1  2.99 ± 0.05  2.75 ± 0.10